Easiest reactions found, calculated (gas phase, no zero-point energy; reactants and products apart; closed-shell steps only)

Start: Cl[C@@H]1CC[C@@H]2[BH2-][O+]12
  ClC1CCCBO1   activation energy 93 ± 2 kJ/mol   ΔE -229 ± 2 kJ/mol
  ClCCCC1BO1   activation energy 264 ± 2 kJ/mol   ΔE -74 ± 2 kJ/mol


Start: NC(N)(O)F.O=CP12=NC1C2
  NC(O)(F)NC(O)P12=NC1C2   activation energy 135 ± 3 kJ/mol   ΔE -71 ± 3 kJ/mol
  N[C@@](O)(F)N[C@@H]1CP(C=O)N1   activation energy 167 ± 3 kJ/mol   ΔE -88 ± 3 kJ/mol


Start: C[C@@]1(P)C[C@@H](Cl)S1
  CC1(P)C=CS1.Cl   activation energy 191 ± 2 kJ/mol   ΔE 81 ± 2 kJ/mol
  C=C(P)CC(S)Cl   activation energy 204 ± 9 kJ/mol   ΔE 26 ± 2 kJ/mol
  CC(=P)CC(S)Cl   activation energy 218 ± 9 kJ/mol   ΔE 11 ± 2 kJ/mol


Start: CO/C(CO)=C(\C)F
  CO[C@@]1([C@@H](C)F)CO1   activation energy 269 ± 2 kJ/mol   ΔE 24 ± 2 kJ/mol
  C=C=C(CO)OC.F   activation energy 314 ± 2 kJ/mol   ΔE 101 ± 2 kJ/mol
  COC/C(O)=C(/C)F   activation energy 321 ± 3 kJ/mol   ΔE -18 ± 2 kJ/mol
  C=C(F)C(CO)OC   activation energy 327 ± 9 kJ/mol   ΔE -2 ± 2 kJ/mol
  C=C(F)C(=C)OC.O   activation energy 335 ± 2 kJ/mol   ΔE 23 ± 2 kJ/mol
  C=O.CO/C=C(\C)F   activation energy 370 ± 2 kJ/mol   ΔE 86 ± 2 kJ/mol


Start: CC(=O)CCSC#CCl
  C=CC(C)=O.S=C=CCl   activation energy 163 ± 3 kJ/mol   ΔE 39 ± 3 kJ/mol
  CC(=O)C1(Cl)[C]SCC1   activation energy 223 ± 3 kJ/mol   ΔE 1 ± 3 kJ/mol
  C/C(O)=C\CSC#CCl   activation energy 287 ± 3 kJ/mol   ΔE 49 ± 3 kJ/mol
  C=C(O)CCSC#CCl   activation energy 290 ± 3 kJ/mol   ΔE 48 ± 3 kJ/mol
  C/C(O)=C/CSC#CCl   activation energy 304 ± 3 kJ/mol   ΔE 40 ± 3 kJ/mol


Start: C=C=CC#CCPCC
  C=CC=C=C=CPCC   activation energy 280 ± 3 kJ/mol   ΔE -36 ± 3 kJ/mol
  C#CC=C=CCPCC   activation energy 287 ± 3 kJ/mol   ΔE 14 ± 3 kJ/mol


Start: C=CN=C(O)O.O=CC1=CCS1
  O=C(O)/N=C/CC1CS/C1=C\O   activation energy 53 ± 4 kJ/mol   ΔE -124 ± 4 kJ/mol
  O=CC1(CCN=C(O)O)C=CS1   activation energy 176 ± 4 kJ/mol   ΔE -103 ± 4 kJ/mol


Start: C[C@@]12C=C[C@]1(N=S)C=CC2
  C=C1C=C/C(=N/S)C=CC1   activation energy 93 ± 9 kJ/mol   ΔE -138 ± 9 kJ/mol
  C[C@@]12C=C[C@H]3[C@@H](C1)[C@]32N=S   activation energy 236 ± 9 kJ/mol   ΔE 19 ± 9 kJ/mol